Lowest calculated barriers found (gas phase, no zero-point energy; relative to separate molecules; products apart, ions in contact; machine-learned potential)

Start: C=C(NC)C(=O)SC#N

| product | reaction energy (kcal/mol) | barrier (kcal/mol) |
|---|---|---|
| CNC(=C=O)CN=C=S | 15 ± 1 | 40 ± 1 |
| C=C1C(=O)SC(=N)N1C | -20 ± 1 | 57 ± 1 |
| C=C1N(C)C1(O)SC#N | 41 ± 1 | 68 ± 1 |

Start: C=C=CC(F)F.F

| product | reaction energy (kcal/mol) | barrier (kcal/mol) |
|---|---|---|
| C/C(F)=C/C(F)F | -28 ± 1 | 46 ± 1 |
| C=C(F)CC(F)F | -28 ± 1 | 47 ± 1 |
| C/C(F)=C\C(F)F | -26 ± 1 | 49 ± 1 |
| FC/C=C\C(F)F | -20 ± 1 | 53 ± 1 |
| FC/C=C/C(F)F | -22 ± 1 | 53 ± 1 |
| C=CC(F)C(F)F | -23 ± 1 | 56 ± 1 |

Start: CNC(C)OCC#CN

| product | reaction energy (kcal/mol) | barrier (kcal/mol) |
|---|---|---|
| C/C=N/C.NC#CCO | 13 ± 1 | 52 ± 1 |
| C=CNC.NC#CCO | 18 ± 1 | 54 ± 1 |
| C=C=C=N.CNC(C)O | 17 ± 1 | 60 ± 1 |
| CC=O.CNCC#CN | 11 ± 1 | 66 ± 1 |

Start: CC(C)/C(N)=C(/N)OO

| product | reaction energy (kcal/mol) | barrier (kcal/mol) |
|---|---|---|
| CC(C)C(=[NH2+])C(N)=O.[OH-] | -8 ± 2 | 0 ± 1 |